Lowest calculated barriers found (gas phase, electronic energies; products apart; closed-shell steps only)

Reactant: C=C(C)C1(F)CC=C1CCC
Product: C=C/C(CCC)=C(/F)C(=C)C
Barrier: 32 ± 1 kcal/mol
Reaction energy: -7 ± 1 kcal/mol

Reactant: C=C(C)C1(F)CC=C1CCC
Product: CCC=C=CCC(F)=C(C)C
Barrier: 58 ± 1 kcal/mol
Reaction energy: 7 ± 1 kcal/mol

Reactant: C=C(C)C1(F)CC=C1CCC
Product: C=C.C=C(C)C1(F)CCC1=C
Barrier: 60 ± 1 kcal/mol
Reaction energy: 26 ± 1 kcal/mol

Reactant: C=C(C)C1(F)CC=C1CCC
Product: C#CC.CCCC1=C(F)CC1
Barrier: 77 ± 1 kcal/mol
Reaction energy: 38 ± 1 kcal/mol

Reactant: CC(C)OC#CCCO
Product: C=CC.O=C=CCCO
Barrier: 34 ± 1 kcal/mol
Reaction energy: -9 ± 1 kcal/mol

Reactant: CC(C)OC#CCCO
Product: C=C=COC(C)C.C=O
Barrier: 46 ± 1 kcal/mol
Reaction energy: 15 ± 1 kcal/mol

Reactant: CC(C)OC#CCCO
Product: CC(C)C(=C=O)CCO
Barrier: 61 ± 1 kcal/mol
Reaction energy: -32 ± 1 kcal/mol

Reactant: CC(C)OC#CCCO
Product: C=CC.OC#CCCO
Barrier: 62 ± 1 kcal/mol
Reaction energy: 21 ± 1 kcal/mol

Reactant: CC(C)OC#CCCO
Product: C=CC#COC(C)C.O
Barrier: 69 ± 1 kcal/mol
Reaction energy: 11 ± 1 kcal/mol

Reactant: CC(C)OC#CCCO
Product: C=O.CC#COC(C)C
Barrier: 93 ± 1 kcal/mol
Reaction energy: 19 ± 1 kcal/mol

Reactant: CC1COC(CF)=C1CF
Product: CC(C)=C(CF)C(=O)CF
Barrier: 65 ± 1 kcal/mol
Reaction energy: 0 ± 1 kcal/mol

Reactant: CC1COC(CF)=C1CF
Product: C[C@@H]1C=[O+][C-](CF)[C@@H]1CF
Barrier: 69 ± 1 kcal/mol
Reaction energy: 47 ± 1 kcal/mol

Reactant: CC1COC(CF)=C1CF
Product: C=C1OCC(C)=C1CF.F
Barrier: 77 ± 1 kcal/mol
Reaction energy: 4 ± 1 kcal/mol

Reactant: CC1COC(CF)=C1CF
Product: CC(CO)C(=C=CF)CF
Barrier: 91 ± 1 kcal/mol
Reaction energy: 29 ± 1 kcal/mol

Reactant: CCCN(C=N)C(C)C
Product: C=CC.CCC/N=C/N
Barrier: 55 ± 1 kcal/mol
Reaction energy: 21 ± 1 kcal/mol

Reactant: CCCN(C=N)C(C)C
Product: CCCNC(C)C.[C-]#[NH+]
Barrier: 86 ± 1 kcal/mol
Reaction energy: 33 ± 1 kcal/mol

Reactant: CCCN(C=N)C(C)C
Product: C=C.CC(C)N(C)C=N
Barrier: 87 ± 2 kcal/mol
Reaction energy: 28 ± 1 kcal/mol

Reactant: CCCN(C=N)C(C)C
Product: CCC.CCCN=C=N
Barrier: 89 ± 2 kcal/mol
Reaction energy: 17 ± 1 kcal/mol

Reactant: CCCN(C=N)C(C)C
Product: C#N.CCCNC(C)C
Barrier: 92 ± 2 kcal/mol
Reaction energy: 18 ± 1 kcal/mol

Reactant: O=NC12CP1OC=N2
Product: O/N=c1\cpocn1
Barrier: 41 ± 1 kcal/mol
Reaction energy: -20 ± 1 kcal/mol

Reactant: O=NC12CP1OC=N2
Product: O=NC1=NCOP=C1
Barrier: 51 ± 1 kcal/mol
Reaction energy: 6 ± 1 kcal/mol

Reactant: O=NC12CP1OC=N2
Product: O=NCc1ncop1
Barrier: 58 ± 2 kcal/mol
Reaction energy: -10 ± 1 kcal/mol

Reactant: CC1(N)CCCCC1
Product: C=C1CCCCC1.N
Barrier: 73 ± 1 kcal/mol
Reaction energy: 17 ± 1 kcal/mol

Reactant: CC1(N)CCCCC1
Product: CC1=CCCCC1.N
Barrier: 79 ± 1 kcal/mol
Reaction energy: 15 ± 1 kcal/mol

Reactant: CC1(N)CCCCC1
Product: C.N=C1CCCCC1
Barrier: 85 ± 2 kcal/mol
Reaction energy: 14 ± 1 kcal/mol

Reactant: CC1(N)CCCCC1
Product: C=CCCCC(C)N
Barrier: 89 ± 2 kcal/mol
Reaction energy: 24 ± 1 kcal/mol

Reactant: CC1(N)CCCCC1
Product: CCCCCC(C)=N
Barrier: 100 ± 1 kcal/mol
Reaction energy: 14 ± 1 kcal/mol

Reactant: CC1(N)CCCCC1
Product: C=CCCC[C-](C)[NH3+]
Barrier: 101 ± 1 kcal/mol
Reaction energy: 88 ± 1 kcal/mol

Reactant: CCC1(N)C=C=NN1
Product: CC/C(N)=C/[C]N=N
Barrier: 12 ± 2 kcal/mol
Reaction energy: -37 ± 2 kcal/mol

Reactant: CCC1(N)C=C=NN1
Product: C#C[N-]/[NH+]=C(\N)CC
Barrier: 23 ± 2 kcal/mol
Reaction energy: -20 ± 2 kcal/mol

Reactant: CCC1(N)C=C=NN1
Product: CCC1([NH3+])C=C=N[N-]1
Barrier: 39 ± 2 kcal/mol
Reaction energy: 20 ± 2 kcal/mol

Reactant: CC1=C(N=C=O)C=CC1
Product: CC1=CCC=C1N=C=O
Barrier: 30 ± 1 kcal/mol
Reaction energy: -1 ± 1 kcal/mol

Reactant: CC1=C(N=C=O)C=CC1
Product: CC1C=CC=C1N=C=O
Barrier: 31 ± 1 kcal/mol
Reaction energy: 2 ± 1 kcal/mol

Reactant: CC1=C(N=C=O)C=CC1
Product: O=C=N[C@@]12C=CC[C@@H]1C2
Barrier: 72 ± 2 kcal/mol
Reaction energy: 16 ± 1 kcal/mol

Reactant: CC1=C(N=C=O)C=CC1
Product: C=C1CCC=C1N=C=O
Barrier: 77 ± 1 kcal/mol
Reaction energy: 1 ± 1 kcal/mol